Isomers by computed energy, kcal/mol (gas phase, no zero-point energy; best shapes found; from a machine-learned potential)

| isomer | energy |
|---|---|
| C#C/N=C(\CC=O)NC(C)Cl | 0.0 |
| C#C/N=C(\C=C/O)NC(C)Cl | 2.3 ± 0.8 |
| C#C/N=C(\C=C\O)NC(C)Cl | 4.4 ± 0.8 |
| C[C@H](Cl)NC1=C[C@@H](O)C=C=N1 | 17.2 ± 0.8 |
| CC(Cl)NC1=N[C]C=C(O)C1 | 21.0 ± 2.1 |

| isomer | energy |
|---|---|
| C=CCSC(=O)SCC | 0.0 |
| CCOC1CSC(=S)C1 | 2.1 ± 0.6 |
| C=CCSC(=S)OCC | 13.7 ± 0.6 |
| CCOC12C[CH-]C[S+]1S2 | 65.9 ± 2.1 |

| isomer | energy |
|---|---|
| CC1(C)CC(=O)CC1(C)F | 0.0 |
| CC1=C[C@](C)(O)C[C@@]1(C)F | 11.0 ± 0.7 |
| CC1=C[C@](C)(F)[C@H](C)CO1 | 13.6 ± 0.7 |
| CC1=C[C@](C)(F)[C@@H](C)CO1 | 13.7 ± 0.7 |
| C=C1C[C@](C)(O)C[C@@]1(C)F | 15.4 ± 0.7 |
| C=C(C)C(C)(F)CC(C)=O | 19.1 ± 0.7 |
| C=C1C[C@](C)(F)[C@@H](C)CO1 | 19.5 ± 0.7 |
| C=C(C)C(C)(F)/C=C(\C)O | 31.1 ± 0.7 |

| isomer | energy |
|---|---|
| C/C=C(/CCC)C1=NCCN1 | 0.0 |
| C=CC(CCC)=C1NCCN1 | 7.9 ± 0.8 |
| C/C=C(/CCC)C(=N)N1CC1 | 28.5 ± 0.8 |

| isomer | energy |
|---|---|
| OC/[S+]=C1\[BH-]2CC21 | 0.0 |
| OCC1(C#[S+])[BH2-]C1 | 9.9 ± 0.5 |
| OC[S+]=C=C1[BH2-]C1 | 22.0 ± 0.5 |

| isomer | energy |
|---|---|
| NN1SCC(CO)CPS1 | 0.0 |
| OCC1CNN(SP)SC1 | 7.7 ± 0.7 |
| C=C(CO)CSN(N)SP | 19.6 ± 0.7 |
| CC1(CSN(N)SP)CO1 | 27.9 ± 0.7 |